Easiest reactions found, calculated (electronic energies, gas phase; products apart; closed-shell steps only)

# O=C(/C=C/CO)c1ccco1

| product | reaction energy (kcal/mol) | barrier (kcal/mol) | kind |
|---|---|---|---|
| OCC=C=C(O)c1ccco1 | +27.7 ± 0.5 | 69.5 ± 0.4 | [1,3] hydrogen shift |
| O=CCCC(=O)c1ccco1 | -12.8 ± 0.4 | 76.5 ± 0.4 |  |


# N[C@@]1(Cl)CN[C@@H]1S

| product | reaction energy (kcal/mol) | barrier (kcal/mol) | kind |
|---|---|---|---|
| NCC(N)(Cl)C=S | -9.9 ± 0.5 | 29.6 ± 0.5 |  |
| Cl.NC1=CNC1S | +23.0 ± 0.5 | 34.1 ± 0.5 | loss of hydrogen chloride |
| NC1(Cl)C=NC1.S | +22.2 ± 0.5 | 52.5 ± 0.5 | loss of hydrogen sulfide |


# O=C(Cl)[C@@]12C[Si@@H]1[C@]2(O)F

| product | reaction energy (kcal/mol) | barrier (kcal/mol) | kind |
|---|---|---|---|
| O=C(Cl)[C@@H]1C[Si@H]1C(=O)F | -32.7 ± 0.7 | 45.8 ± 0.7 |  |


# C#CC(O)/C=C\C(=O)c1cccs1

| product | reaction energy (kcal/mol) | barrier (kcal/mol) | kind |
|---|---|---|---|
| O=C(/C=C\C1(O)C=C1)c1cccs1 | +10.7 ± 0.9 | 68.0 ± 0.9 |  |


# COC(C)(C)SC(N)=S

| product | reaction energy (kcal/mol) | barrier (kcal/mol) | kind |
|---|---|---|---|
| C=C(C)OC.NC(=S)S | +22.3 ± 0.6 | 33.5 ± 0.6 |  |
| COC(C)(C)SC(=N)S | +15.4 ± 0.6 | 44.8 ± 0.6 | [1,3] hydrogen shift |
| COC(C)(C)S.N=C=S | +18.4 ± 0.6 | 54.7 ± 0.6 |  |
| C=C(C)SC(N)=S.CO | +21.2 ± 0.6 | 73.2 ± 0.6 | loss of methanol |
| CC1(C)OCC(N)(S)S1 | +0.6 ± 0.6 | 78.8 ± 0.6 |  |


# COC(O)/C=C/C=O

| product | reaction energy (kcal/mol) | barrier (kcal/mol) | kind |
|---|---|---|---|
| CO.O=C/C=C/C=O | +13.0 ± 0.3 | 46.2 ± 0.3 | loss of methanol |
| CO[C@@H](O)[C@H]1C=CO1 | +25.5 ± 0.3 | 52.4 ± 0.3 | ring closure (ring of 4) |
| C=O.O=CC/C=C/O | +17.5 ± 0.3 | 52.6 ± 0.3 | loss of formaldehyde |
| C=O.O=CC/C=C\O | +14.6 ± 0.3 | 53.9 ± 0.3 | loss of formaldehyde |
| COC(O)C=C=CO | +24.4 ± 0.3 | 75.4 ± 0.3 | [1,3] hydrogen shift |
| COC=C=CC=O.O | +30.1 ± 0.3 | 76.4 ± 0.3 | loss of water |


# O=C1CN[C@@H]2OC[C@@]1(C=S)O2

| product | reaction energy (kcal/mol) | barrier (kcal/mol) | kind |
|---|---|---|---|
| O=C1CN=COC1(C=S)CO | +1.5 ± 0.8 | 50.1 ± 0.8 |  |
| O=C=CNC1OC/C(=C/S)O1 | +17.8 ± 0.8 | 52.3 ± 0.8 |  |
| O=C1CN=COCC1(O)C=S | +2.5 ± 0.8 | 54.8 ± 0.8 |  |
| O=CCNC1OC=C(C=S)O1 | +10.4 ± 0.8 | 71.7 ± 0.8 |  |
| O=C1CNC(O)OCC1=C=S | +1.1 ± 0.8 | 84.0 ± 0.8 |  |
| C=N[C@@H]1OC[C@@](C=O)(C=S)O1 | +18.2 ± 0.8 | 99.7 ± 2.1 |  |


# Nc1ccc(C(O)/C=C/C=O)cc1

| product | reaction energy (kcal/mol) | barrier (kcal/mol) | kind |
|---|---|---|---|
| Nc1ccc([C@@]2(O)C[C@H]2C=O)cc1 | +6.6 ± 0.9 | 56.5 ± 0.9 |  |
| Nc1ccccc1.O=C/C=C/C=O | +15.5 ± 0.9 | 79.7 ± 0.9 |  |
| N=C1C=CC(C(O)/C=C/C=O)=CC1 | +29.1 ± 0.9 | 84.0 ± 0.9 | hydrogen shift |
| Nc1ccc(/C=C/C=C=O)cc1.O | +9.1 ± 0.9 | 92.0 ± 0.9 | loss of water |


# CC1CNCCC1(C)C

| product | reaction energy (kcal/mol) | barrier (kcal/mol) | kind |
|---|---|---|---|
| C=CC(C)(C)C(C)CN | +17.9 ± 0.6 | 74.0 ± 0.7 |  |
| C[C-]1C[NH2+]CCC1(C)C | +71.7 ± 0.6 | 75.4 ± 0.7 | hydrogen shift |
| C=NCCC(C)(C)CC | +18.8 ± 0.6 | 109.1 ± 0.6 |  |
| C=NCC(C)C(C)(C)C | +17.2 ± 0.6 | 110.9 ± 0.6 |  |


# COC(O)/C=C/C(=O)C(N)=O

| product | reaction energy (kcal/mol) | barrier (kcal/mol) | kind |
|---|---|---|---|
| CO.NC(=O)C(=O)/C=C/C=O | +12.7 ± 0.8 | 46.3 ± 0.8 | loss of methanol |
| COC(O)/C=C/C(=O)C(=N)O | +13.7 ± 0.8 | 50.9 ± 0.8 | [1,3] hydrogen shift |
| CO[C@@H]1O[C@@H]1/C=C(\O)C(N)=O | +17.0 ± 0.8 | 51.5 ± 0.8 |  |
| CO[C@@H](O)/C=C/[C@@]1(O)NC1=O | +44.1 ± 0.8 | 54.0 ± 0.8 |  |
| COC(O)CC=C=O.N=C=O | +20.4 ± 0.8 | 76.0 ± 0.8 | loss of isocyanic acid |


# O=C(O)C(=O)/C=C/C(O)F

| product | reaction energy (kcal/mol) | barrier (kcal/mol) | kind |
|---|---|---|---|
| F.O=C/C=C/C(=O)C(=O)O | +8.3 ± 0.7 | 44.8 ± 0.7 | loss of hydrogen fluoride |
| O=C(O)/C(O)=C/[C@@H]1O[C@H]1F | +15.8 ± 0.7 | 51.4 ± 0.8 |  |
| O=C=CCC(O)F.O=C=O | -10.1 ± 0.7 | 57.2 ± 0.7 | loss of carbon dioxide |
| F.O=C(O)C(=O)C=C=CO | +31.0 ± 0.7 | 70.1 ± 0.7 | loss of hydrogen fluoride |
| O=C1C(/C=C(/O)F)C1(O)O | +52.3 ± 0.7 | 79.2 ± 0.7 |  |
| C=CC(=O)C(=O)O.O=CF | +4.6 ± 0.7 | 87.6 ± 0.7 |  |


# O=C(/C=C/CO)c1cccs1

| product | reaction energy (kcal/mol) | barrier (kcal/mol) | kind |
|---|---|---|---|
| [O-]/C(=C\C=C\O)C1=[S+]C=CC1 | +41.3 ± 2.2 | 77.3 ± 0.8 | hydrogen shift |
| C=CC(=O)c1cccs1.C=O | +20.8 ± 0.8 | 94.5 ± 0.8 | loss of formaldehyde |